Isomers by computed energy, kcal/mol (gas phase, electronic energies; best shapes found; from a machine-learned potential, ±0.6 kcal/mol)

| isomer | energy |
|---|---|
| C=C1C=NCO1 | 0.0 |
| C1=NCC12CO2 | 41.6 |
| C=N/C=C1/CO1 | 43.9 |

---

| isomer | energy |
|---|---|
| CC1=CC(F)=NCC1 | 0.0 |
| C=C1C=C(F)NCC1 | 7.8 |
| C=CC(=C)/C=C(\N)F | 23.9 |
| FC12C=C(CCN1)C2 | 67.9 |

---

| isomer | energy |
|---|---|
| CN(O)/C(C=C=S)=C\O | 0.0 |
| CN(O)/C(C=C=S)=C/O | 3.0 |
| CN(O)C1=C=CSC1O | 16.6 |
| CN(O)C1=C[C]SC1O | 18.7 |

---

| isomer | energy |
|---|---|
| C[C@H]1N[C@@H](C)C(=N)[C@@H]1C | 0.0 |
| C/C=C(\N)C(C)CC=N | 13.2 |
| C/C=N/C(C)/C(N)=C\C | 16.5 |
| C=CNC(C)/C(N)=C\C | 20.9 |
| C=CN/C(C)=C(\[NH3+])[CH-]C | 78.7 |
| C=CNC(C)/C([NH3+])=[C-]\C | 89.5 |